Lowest calculated barriers found (electronic energies, gas phase; products apart; closed-shell steps only; from a machine-learned potential)

# CC1=N[C@@H]2CC[C@@H]2O1

| product | reaction energy (kcal/mol) | barrier (kcal/mol) | kind |
|---|---|---|---|
| C=C.Cc1ncco1 | 12 ± 1 | 58 ± 2 | retro-[2+2] cycloaddition |
| CC(=O)N=C1CCC1 | 3 ± 1 | 70 ± 1 |  |
| C/C(O)=N/C1C=CC1 | 20 ± 1 | 74 ± 1 |  |
| C=C=N[C@@H]1CC[C@@H]1O | 34 ± 1 | 76 ± 1 |  |
| CC(=O)NC1C=CC1 | 6 ± 1 | 80 ± 1 |  |
| CC1=NC(C=O)CC1 | -9 ± 1 | 91 ± 1 |  |